Reactions found by calculation (gas phase, no zero-point energy; products apart; closed-shell steps only; ±3 kJ/mol)

reactant: CCC(C)(CF)[NH:3][CH2:2][CH3:1]
product: CCC(C)(CF)[NH2:3].[CH2:1]=[CH2:2]
bonds: broken C1-H4, C2-N3; formed N3-H4
barrier: 309 kJ/mol
reaction energy: 80 kJ/mol

reactant: CCC(C)(NC[CH3:1])[CH2:2][F:3]
product: CCC1(C)NC[CH2:1][CH2:2]1.[FH:3]
bonds: broken C1-H4, C2-F3; formed C1-C2, F3-H4
barrier: 368 kJ/mol
reaction energy: -17 kJ/mol

reactant: CC[NH:1][C:2](C)(CF)[CH2:3][CH3:4]
product: CC[NH:1][CH2:3][C:2](C)(CF)[CH3:4]
bonds: broken N1-C2, C3-C4; formed N1-C3, C2-C4
barrier: 507 kJ/mol
reaction energy: 0 kJ/mol